Calculated reactions, lowest barriers found (gas phase, no zero-point energy; reactants and products apart)

reaction, barrier, reaction energy (kcal/mol)
CC#C/C=C\N.FCOPS >> C/C(=C\C=C/N)SPOCF  46.6 ± 0.8  -33.7 ± 0.8
CC1=COCNN1C >> C/N=C(\C)C=O.C=N  35.8 ± 0.6  -1.1 ± 0.6
CC1=COCNN1C >> C=NN(C)C(C)C=O  53.5 ± 0.6  +0.3 ± 0.6
CC1=COCNN1C >> CN/C(C)=C\OC=N  58.8 ± 2.1  -17.6 ± 0.6
CC1=COCNN1C >> C/N=C(\C)COC=N  65.7 ± 0.6  -18.2 ± 0.6
CC1=COCNN1C >> C/N=C(/C)COC=N  67.2 ± 0.7  -18.3 ± 0.6
CC1=COCNN1C >> CN1N[C@H]2OC[C@]21C  83.6 ± 0.6  +25.6 ± 0.6
CC1=COCNN1C >> CC1=CO[CH-][NH2+]N1C  88.6 ± 0.6  +63.7 ± 0.6